Easiest reactions found, calculated (gas phase, electronic energies; relative to the pair in contact; products in contact; closed-shell steps only; from a machine-learned potential)

**ClCC1=[C-]C1.N**

| product | barrier (kcal/mol) | reaction energy (kcal/mol) | kind |
|---|---|---|---|
| [CH-]=C(CN)CCl | 68.6 ± 2.5 | -22.3 ± 0.4 |  |

**C=C[O-].CC(=O)CC1=CCC1**

| product | barrier (kcal/mol) | reaction energy (kcal/mol) | kind |
|---|---|---|---|
| C=C([O-])CC1=CCC1.C=CO | 11.3 ± 0.4 | +5.5 ± 0.5 | hydrogen transfer between molecules |
| C=COCC(C)([O-])C1=CCC1 | 64.1 ± 0.5 | +22.2 ± 0.5 |  |

**CC#[O+].C[Si](C)(C)C1=CCC1**

| product | barrier (kcal/mol) | reaction energy (kcal/mol) | kind |
|---|---|---|---|
| CC1=[O+]C(C[Si](C)(C)C)=CC1 | 22.6 ± 0.8 | -55.6 ± 0.8 |  |